Loss of hydrogen chloride: 8 computed examples (gas phase, electronic energies; products apart, ions in contact; closed-shell steps only; from a machine-learned potential)

reaction energy in eV
N[C@@]1(Cl)CC[C@H]1P → Cl.N=C1CCC1P: 0.79 ± 0.02
C[C@@](F)(Cl)[C@@]1([C@@](N)([SiH3])Cl)CS1 → C=C(F)[C@@]1([C@@](N)([SiH3])Cl)CS1.Cl: 0.74 ± 0.03
N[C@@H]1CC=CC[C@@H]1C(=S)Cl → Cl.NC1CC=CCC1=C=S: 0.96 ± 0.03
CC(Cl)/N=C(\N=O)C(=O)C=O → C=C/N=C(\N=O)C(=O)C=O.Cl: 0.68 ± 0.09
N=C1CCC(Cl)(Cl)C(N)=N1 → Cl.N=C1CC=C(Cl)C(N)=N1: 0.69 ± 0.03
O=C(/C(Cl)=N/NS)C(O)CCl → Cl.[O-]C(=C=NN=[SH+])C(O)CCl: 1.88 ± 0.03
CC(C)(O)C(C)([OH2+])Cl → CC(=[OH+])C(C)(C)O.Cl: -0.39 ± 0.02
CC[C@@]1(Cl)S[C@]1(C)Cl → C/C=C1/SC1(C)Cl.Cl: 0.91 ± 0.02